Lowest calculated barriers found (electronic energies, gas phase; machine-learned potential, ±0.03 eV)

reaction, barrier, reaction energy (eV)
CC(=O)[SH+]Cc1ccccc1>>C/C(O)=[S+]\Cc1ccccc1,1.30,-0.53
CC(=O)[SH+]Cc1ccccc1>>CC(=O)SC[C+]1C=CCC=C1,1.90,0.15